[1,3] shift of a group, calculated (gas phase, no zero-point energy; closed-shell steps only; machine-learned potential)

(barrier; eV)
CCC1(F)C(=S)CP1Cl>>CC/C(F)=C1/CP(Cl)S1  1.11 ± 0.03
C[SiH](C)C(F)=C=O>>C[SiH](C)OC#CF  2.38 ± 0.02
O=C/C=C\C1CC1>>O=CC1C=CCC1  2.27 ± 0.09
CS/C=C(/S)C1CC1>>CSC1CCC=C1S  2.38 ± 0.09
COC/C=C(/CN)C1CC1>>COCC1CCC=C1CN  2.70 ± 0.09
S=CSC1=CCCO1>>O=C(SC=S)C1CC1  2.18 ± 0.02
CCO/C=C\F>>CCC(F)C=O  3.47 ± 0.09
CC(C)/C=C/C1CC1>>CC(C)C1C=CCC1  2.19 ± 0.09
CO/C(=C\OC(C)=O)C1CC1>>CC(=O)OC(C)C(=O)C1CC1  3.17 ± 0.02
CC[C@@H]1C(=O)[C@H](C)CC=C1O>>C=C[C@]1(O)[C@H](CC)C(=O)[C@@H]1C  3.11 ± 0.09
CN(C)/C=C(\[SiH3])C1CC1>>CN(C)C1CCC=C1[SiH3]  2.03 ± 0.09
CSC1=CCC=N1>>C[N+]1=CCC=C1[S-]  3.02 ± 0.02
O=C=C(Cl)C1(Br)CCO1>>O=C1CCOC(Br)=C1Cl  2.32 ± 0.03
CCC(=C=CO)C(C)OC>>CCC(=C\OC)/C(C)=C/O  3.60 ± 0.02
CCC(=O)/N=C(\C)OC>>CCC(=O)N(C)C(C)=O  2.33 ± 0.03
CC1BOCO1>>C=[O+][BH-]1OC1C  2.41 ± 0.02
C=C(C1CC1)S(C)=O>>CS(=O)C1=CCCC1  2.46 ± 0.09
CC#CC(F)=C=C(F)SC>>CC#C/C(F)=C(\C)C(F)=S  2.88 ± 0.03
FC(F)(F)O/C=C/C1CC1>>FC(F)(F)OC1C=CCC1  2.36 ± 0.09